Loss of chloride, calculated barrier (gas phase, electronic energies; relative to the pair in contact; from a machine-learned potential, ±0.03 eV)

barrier in eV
C#CCCCl.C[O-] → C#CC=C.CO.[Cl-]: 0.05
CC#CC(C)Cl.[O-]O → C=C=C=CC.OO.[Cl-]: 0.27
CC(Cl)c1ccc(C#N)cc1.C[O-] → C=Cc1ccc(C#N)cc1.CO.[Cl-]: 0.43
CC(Cl)c1ccc(C(F)(F)F)cc1.[F-] → C=Cc1ccc(C(F)(F)F)cc1.F.[Cl-]: 0.55
ClCCC1CCC1.[BH4-] → B.CCC1CCC1.[Cl-]: 0.79
ClCCc1cccs1.[BH4-] → B.CCc1cccs1.[Cl-]: 0.85
COCC(C)Cl.[CH2-]C#N → C/C=C/OC.CC#N.[Cl-]: 1.07
C[S-].ClCCC1CO1 → C=CC1CO1.CS.[Cl-]: 1.34
CCCl.O=P([O-])(O)O → C=C.O=P(O)(O)O.[Cl-]: 1.50
C=C[O-].C[Si](C)(C)CCCl → C=C=O.CC[Si](C)(C)C.[Cl-]: 2.27